Computed reactions, easiest found (electronic energies, gas phase; reactants and products apart)

From C=N/N=C(/C)S.CC1(P)SC1=O
1. C=NN(C(=C)S)[C@@]1(O)S[C@@]1(C)P; energy change 0.17 ± 0.04 eV   barrier 1.42 ± 0.04 eV
2. C=NN(C(C)=S)[C@@]1(O)S[C@@]1(C)P; energy change -0.31 ± 0.04 eV   barrier 1.65 ± 0.04 eV
3. C/C(S)=N/N(C)PC1(C)SC1=O; energy change -0.91 ± 0.04 eV   barrier 1.79 ± 0.09 eV


From CC(S)(S)CC1(O)CN1
1. CC(S)(S)CC(=O)CN; energy change -0.94 ± 0.03 eV   barrier 1.70 ± 0.03 eV
2. CC(=S)CC1(O)CN1.S; energy change 0.55 ± 0.03 eV   barrier 1.94 ± 0.03 eV
3. [CH2-]/[NH+]=C(\O)CC(C)(S)S; energy change 1.00 ± 0.03 eV   barrier 2.21 ± 0.03 eV
4. C/C(S)=C\C1(O)CN1.S; energy change 0.83 ± 0.03 eV   barrier 2.46 ± 0.03 eV
5. C/N=C(/O)CC(C)(S)S; energy change -0.85 ± 0.03 eV   barrier 2.77 ± 0.03 eV
6. CNC(=O)CC(C)(S)S; energy change -1.53 ± 0.03 eV   barrier 2.97 ± 0.03 eV
7. CC(S)(S)/C=C1\CN1.O; energy change 1.13 ± 0.03 eV   barrier 3.30 ± 0.03 eV


From CN1C=C1S.NCC(S)CCl
1. CN1C[C@@]1(S)S[C@H](CN)CCl; energy change -2.47 ± 0.03 eV   barrier 0.71 ± 0.04 eV


From CCCC(=O)O/C=C\O
1. CCC[C@@]1(O)O[C@@H]1C=O; energy change 0.83 ± 0.02 eV   barrier 1.46 ± 0.02 eV
2. CCCC=O.O=CC=O; energy change 1.22 ± 0.02 eV   barrier 2.82 ± 0.09 eV
3. CCCC(=O)OCC=O; energy change -0.27 ± 0.02 eV   barrier 3.59 ± 0.02 eV